Calculated start, saddle point and product (gas phase, no zero-point energy; from a machine-learned potential, ±0.02 eV)

N#CCCC(=O)N=[N+]=[N-] → N#CCCc1nnno1 (ring closure (ring of 5))

Start (Å)
C 0.36 -0.34 -0.35
C -0.78 -0.32 0.64
O -1.24 0.67 1.14
N -1.25 -1.64 0.89
N -2.20 -1.64 1.71
N -3.06 -1.74 2.43
C 0.85 1.08 -0.61
C 1.96 1.08 -1.57
N 2.84 1.06 -2.32
H 1.15 -0.97 0.05
H 0.02 -0.82 -1.26
H 1.18 1.54 0.32
H 0.05 1.70 -1.00

Saddle point (Å), 0.87 eV above the start
C 0.39 -0.40 -0.38
C -0.74 -0.70 0.56
O -1.35 0.21 1.18
N -1.10 -1.99 0.72
N -2.11 -1.90 1.60
N -2.52 -0.90 2.06
C 0.69 1.10 -0.47
C 1.79 1.35 -1.39
N 2.67 1.53 -2.12
H 1.26 -0.95 -0.04
H 0.13 -0.80 -1.36
H 0.95 1.49 0.52
H -0.19 1.64 -0.81

Product (Å), 0.70 eV from the start
C 0.41 -0.43 -0.41
C -0.70 -0.84 0.50
O -1.37 0.08 1.18
N -1.11 -2.05 0.72
N -2.14 -1.89 1.62
N -2.33 -0.69 1.92
C 0.64 1.08 -0.42
C 1.73 1.42 -1.33
N 2.60 1.67 -2.05
H 1.32 -0.95 -0.09
H 0.18 -0.79 -1.41
H 0.88 1.45 0.57
H -0.26 1.60 -0.75

Changing bonds at start, saddle and product (Å; atoms numbered as listed): O3-N6 3.28, 1.84, 1.43


CC(=O)N=[N+]=[N-].[Cl-] → C/C([O-])=N\Cl.N#N (substitution at nitrogen)

Start (Å)
C -1.12 0.43 0.11
C 0.24 0.43 -0.46
O 0.56 0.63 -1.60
N 1.24 0.12 0.55
N 2.38 0.02 0.08
N 3.44 -0.08 -0.28
H -1.12 0.92 1.09
H -1.45 -0.61 0.27
H -1.80 0.93 -0.58
Cl -2.29 -2.66 0.76

Saddle point (Å), 1.43 eV above the start
C -1.42 0.27 -0.16
C 0.01 -0.03 -0.53
O 0.33 -0.06 -1.72
N 0.85 -0.26 0.55
N 2.30 -0.55 -0.19
N 3.36 -0.79 0.05
H -1.48 1.14 0.49
H -1.86 -0.56 0.39
H -1.95 0.44 -1.10
Cl -0.38 -0.08 2.66

Product (Å), -0.65 eV from the start
C -1.70 0.32 0.04
C -0.22 0.00 -0.20
O 0.19 -0.02 -1.38
N 0.63 -0.24 0.80
N 3.50 -0.74 -1.31
N 3.66 -0.83 -0.22
H -1.82 1.21 0.65
H -2.19 -0.50 0.56
H -2.16 0.47 -0.93
Cl -0.14 -0.15 2.41

Changing bonds at start, saddle and product (Å; atoms numbered as listed): N4-N5 1.24, 1.66, 3.60; N4-Cl10 4.50, 2.45, 1.79